Calculated reactions and barriers (gas phase, no zero-point energy; reactants and products apart; machine-learned potential, ±2 kJ/mol)

reactant: C=C=C[C:1](C)=[CH2:2].[PH3:3]
product: C=C=C[CH:1](C)[CH2:2][PH2:3]
bonds: broken P3-H4; formed C1-H4, C2-P3
barrier: 218 kJ/mol
reaction energy: -80 kJ/mol

reactant: C=[C:2]=[CH:1]SC.O[BH2:3]
product: C=[CH:2][CH:1](SC)[BH:3]O
bonds: broken B3-H4; formed C1-B3, C2-H4
barrier: 66 kJ/mol
reaction energy: -185 kJ/mol

reactant: CSC=[C:1]=[CH2:2].O[BH2:3]
product: C/[S+]=C/[C:1]([CH3:2])=[BH-:3]\O
bonds: broken B3-H4; formed C1-B3, C2-H4
barrier: 81 kJ/mol
reaction energy: -205 kJ/mol

reactant: C=C=[CH:1]SC.O[BH2:2]
product: C=C=[C:1](SC)[BH:2]O.[H:3][H:4]
bonds: broken C1-H3, B2-H4; formed C1-B2, H3-H4
barrier: 153 kJ/mol
reaction energy: -19 kJ/mol

reactant: CSC=C=[CH2:1].O[BH2:2]
product: CSC=C=[CH:1][BH:2]O.[H:3][H:4]
bonds: broken C1-H3, B2-H4; formed C1-B2, H3-H4
barrier: 157 kJ/mol
reaction energy: -10 kJ/mol

reactant: B[OH:3].C=[C:2]=[CH:1]SC
product: B[O:3][C:2](=C)[CH2:1]SC
bonds: broken O3-H4; formed C1-H4, C2-O3
barrier: 232 kJ/mol
reaction energy: -116 kJ/mol

reactant: C/N=[C:2]1/C(=[CH2:1])[C@H](O)CC[C@@H:3]1[OH:4]
product: CN=[C:2]=C(C(O)CC[CH:3]=[O:4])[CH3:1]
bonds: broken C2-C3, O4-H5; formed C1-H5
barrier: 214 kJ/mol
reaction energy: +61 kJ/mol

reactant: C/N=C1\[C@@H]([OH:3])CC[C@@H](O)[C:2]1=[CH2:1]
product: C/N=C1\[C@@H]2CC[C@@H](O)[C@@:2]1([CH3:1])[O:3]2
bonds: broken O3-H4; formed C1-H4, C2-O3
barrier: 272 kJ/mol
reaction energy: +21 kJ/mol

reactant: C=C1[C@H](O)CC[C@H]([OH:3])/[C:1]1=[N:2]\C
product: C=C1[C@H](O)CC[C@H]2[C@:1]1([NH:2]C)[O:3]2
bonds: broken O3-H4; formed C1-O3, N2-H4
barrier: 275 kJ/mol
reaction energy: +41 kJ/mol

reactant: C/N=C1\[C@@H](O)CC[C@@H:3]([OH:4])[C:2]1=[CH2:1]
product: C/N=C1\[C@@H](O)CC[C:3](=[O:4])[C@H:2]1[CH3:1]
bonds: broken C3-H5, O4-H6; formed C1-H6, C2-H5
barrier: 285 kJ/mol
reaction energy: -61 kJ/mol

reactant: C=C1/C(=N/C)[C@@H:1]([OH:2])[CH2:3]C[C@H]1O
product: C=C(/C(=N/C)[CH:1]=[O:2])C(O)C[CH3:3]
bonds: broken C1-C3, O2-H4; formed C3-H4
barrier: 388 kJ/mol
reaction energy: +48 kJ/mol